Substituent effects on [R]C1=CC(=O)OC1=O with formic acid (addition), calculated (gas phase, electronic energies; relative to separate molecules; lowest routes found; machine-learned potential, ±0.04 eV)

R = aminomethyl: NCC1=CC(=O)OC1=O.O=CO → NCC1=CC(=O)OC1(O)OC=O

barrier, eV
CS(=O)(=O)C1=CC(=O)OC1=O.O=CO → CS(=O)(=O)C1=CC(=O)OC1(O)OC=O: 0.61
O=C1C=C(Br)C(=O)O1.O=CO → O=COC1(O)OC(=O)C=C1Br: 0.65
NCC1=CC(=O)OC1=O.O=CO → NCC1=CC(=O)OC1(O)OC=O: 0.70
CP(C)C1=CC(=O)OC1=O.O=CO → CP(C)C1=CC(=O)OC1(O)OC=O: 0.72
O=C1C=C(C(F)F)C(=O)O1.O=CO → O=COC1(O)OC(=O)C=C1C(F)F: 0.74
O=C1C=C(S)C(=O)O1.O=CO → O=COC1(O)OC(=O)C=C1S: 0.77